[1,3] hydrogen shift, calculated (gas phase, electronic energies; closed-shell steps only; ±0.6 kcal/mol)

reaction energy in kcal/mol
C/C(=N\C(C)(S)Cl)ON[SiH3] | C/C(=[NH+]\C(C)([S-])Cl)ON[SiH3] | 18.5
CC(=C=CN)N(C)C | C/C(=C\C=N)N(C)C | -19.8
C/C=N/c1cocc1O | C/C=N/C1=COCC1=O | -5.6
C=C(CC)/N=C(\N)CC | C=C(CC)N/C(N)=C\C | 11.9
CCC(=O)C1=CB(C)CC1 | C/C=C(\O)C1=CB(C)CC1 | 7.0
C/C(=N/[N+]#N)[O][Al-]([Cl])([Cl])[Cl] | C=C(N=[N+]=[N-])[OH+][Al-]([Cl])([Cl])[Cl] | 32.7
N#CC1=NCC(=O)C1 | N#CC1=NCC(O)=C1 | 3.9
C=CC(CN)(NN)OC | C=[C-]C(CN)([NH2+]N)OC | 67.3
C[C@](O)(F)[C@H](S)NO | C[C@](O)(F)[C@H]([S-])[NH2+]O | 11.0
C=C=C(N)N=C(C)C | C=C=C(N)NC(=C)C | 5.8